Computed reactions and their energies (gas phase, electronic energies; relative to separate molecules; ±0.8 kcal/mol)

Reactions of CC(=O)/C=C\O.c1ccncc1

| product | reaction energy (kcal/mol) |
|---|---|
| CC(=O)[C@H](C=O)[C@H]1C=CC=CN1 | 12.2 |
| C/C(O)=C/C(O)c1cccnc1 | -3.6 |
| C/C(O)=C/C(O)c1ccccn1 | -8.5 |
| C=C(/C=C\O)OC1C=CC=NC1 | 35.4 |

Reactions of O/C=C/CCO.c1cc[nH]c1

| product | reaction energy (kcal/mol) |
|---|---|
| O=C[C@H](CCO)[C@H]1CC=CN1 | -6.6 |
| OC/C=C\[C@H](O)[C@H]1CC=CN1 | 1.8 |
| OCC/C=C(/O)C1CC=CN1 | -3.6 |